Loss of hydrogen: 6 computed examples (gas phase, no zero-point energy; products apart; closed-shell steps only)

(barrier, reaction energy; kcal/mol)
C=C([SiH3])[C@](C)(CC)[C@@H](O)CN>>C=C1[SiH2]O[C@@H](CN)[C@@]1(C)CC.[H][H]  39.7 ± 0.8  -9.7 ± 0.8
CC[SiH2][C@](C)(F)[C@@H](C)CO>>CC[Si@H]1OC[C@H](C)[C@@]1(C)F.[H][H]  40.9 ± 0.7  -12.6 ± 0.7
C=N[C@H](CO)[C@](N)(CC)CN>>CCC(N)(CN)C1=NCOC1.[H][H]  88.5 ± 0.8  +16.2 ± 0.8
NCC(Cl)CCO>>NCC(Cl)CC=O.[H][H]  95.3 ± 0.5  +27.3 ± 0.5
CC(C)(Br)CO>>CC(C)(Br)C=O.[H][H]  95.6 ± 0.4  +27.3 ± 0.4
CC1CC=C(O)C1>>CC1C=CC(=O)C1.[H][H]  96.0 ± 0.3  +19.5 ± 0.3